Computed reactions and their energies (gas phase, no zero-point energy; reactants and products apart; closed-shell steps only; machine-learned potential)

C=N[C:1]1=C(Br)[N:2](C)[CH2:3]C1C>>C=N[C@:1]1(/C(Br)=[N:2]/C)[C@@H](C)[CH2:3]1
broken N2-C3; formed C1-C3
energy change 33 ± 3 kJ/mol

CN1C[CH:3]([CH3:4])[C:2](N=[CH2:1])=C1Br>>CN(C[CH:3]=[CH2:4])C(Br)=[C:2]=N[CH3:1]
broken C2-C3, C4-H5; formed C1-H5
energy change 134 ± 3 kJ/mol

CC1CN([CH3:3])[C:2](Br)=C1N=[CH2:1]>>C[C@H]1CN2[C@@:2](Br)(/C1=N\[CH3:1])[CH2:3]2
broken C3-H4; formed C1-H4, C2-C3
energy change 25 ± 3 kJ/mol

---

N#C[CH:1]=[S:2].N=C/[C:3](Cl)=C/[OH:4]>>N#C[CH2:1][S:2][C:3](Cl)(C=N)C=[O:4]
broken O4-H5; formed C1-H5, S2-C3
energy change -89 ± 3 kJ/mol

C(C=[S:2])#[N:1].O/C=C(\Cl)[CH:4]=[NH:3]>>O/C=C(\Cl)[CH:4]1[N:1]=C=C[S:2][NH:3]1
formed N1-C4, S2-N3
energy change 76 ± 3 kJ/mol

C(C=[S:2])#[N:1].N=C/[C:3](Cl)=[CH:4]/O>>N=C[C@:3]1(Cl)[S:2]C=C=[N:1][C@H:4]1O
formed N1-C4, S2-C3
energy change 52 ± 3 kJ/mol

O/C=C(\Cl)[CH:4]=[NH:3].S=[CH:2]C#[N:1]>>O/C=C(\Cl)[CH:4]([N:1]=C=[C:2]=S)[NH2:3]
broken C2-H5; formed N1-C4, H5-N3
energy change 76 ± 9 kJ/mol

N=C/[C:3](Cl)=[CH:4]/O.S=[CH:2]C#[N:1]>>N=C[C@@H:3](Cl)[C@H:4](O)[N:1]=C=[C:2]=S
broken C2-H5; formed N1-C4, H5-C3
energy change 78 ± 9 kJ/mol

---

CS[C@@H](S)[C@@:1]1(N[SiH3])N(N)[S:2]1>>CSC(S)/[C:1](N[SiH3])=[N+](\N)[S-:2]
broken C1-S2
energy change -58 ± 3 kJ/mol

CS[C@@H](S)[C@]1(N[SiH3])[S:1][N:2]1[NH2:3]>>CS[C@@H](S)[C@](N[SiH3])([SH:1])[N:2]=[NH:3]
broken S1-N2, N3-H4; formed S1-H4
energy change -35 ± 3 kJ/mol

C[S:1][C@H:2]([C@]1(N[SiH3])SN1N)[SH:3]>>C[SH:1].NN1SC1(N[SiH3])[CH:2]=[S:3]
broken S1-C2, S3-H4; formed S1-H4
energy change 89 ± 3 kJ/mol

---

C/C(=[C:1](\C)N)[SH:2].C1CS[C:4](=[S:3])N1>>CC([C@:1](C)(N)[S:3][C@H:4]1NCCS1)=[S:2]
broken S2-H5; formed C1-S3, H5-C4
energy change 12 ± 4 kJ/mol